Loss of nitrogen, calculated (electronic energies, gas phase; products apart; closed-shell steps only)

barrier, reaction energy in kcal/mol
C/N=C(/CN=N)N=O → C=C(N=O)NC.N#N: 9.2 ± 2.1, -61.0 ± 2.1
[BH3-]N([N+]#N)C(=O)CCC#C → BNC(=O)CCC#C.N#N: 20.0 ± 0.7, -94.9 ± 0.7
C=C(CN=N)CNCC → C=C(C)CNCC.N#N: 11.9 ± 0.6, -56.3 ± 0.6
C[C@]1(Cl)[C@H]2ON=NC[C@]21Cl → C=C(Cl)C(C)(Cl)C=O.N#N: 2.1 ± 0.8, -77.8 ± 0.7
CCOCC#CN=N → C#CCOCC.N#N: 58.3 ± 0.7, -61.4 ± 0.6
C=C(N)C#C/C(=C\C)N=N → C=C(N)C=C=C=CC.N#N: 13.0 ± 0.7, -46.6 ± 0.7